Calculated relative energies of isomers, kcal/mol (electronic energies, gas phase; best shapes found)

C=C(C)CC(F)C(F)(F)F  0.0
C[C@@H]1C[C@@H]1[C@H](F)C(F)(F)F  7.1 ± 0.7
C[C@@H]1C[C@@H]1[C@@H](F)C(F)(F)F  7.4 ± 0.7

C=C(C#CCC)/C=C/OC  0.0
CC=C=C=C(C)/C=C/OC  6.8 ± 0.4
CO[C@@H]1C=C(C)C#C[C@H]1C  28.1 ± 0.5
CC#CC1=C(C)C1COC  32.0 ± 0.4

NCC(=O)ONC=O  0.0
NCC(=O)O/N=C\O  2.1 ± 0.6
O=C1CNC(O)NO1  3.8 ± 0.6
N/C=C(/O)O/N=C\O  23.2 ± 0.6
O/C=N\OC1(O)CN1  32.2 ± 0.6
NCC(=O)[OH+]/N=C\[O-]  34.6 ± 0.6

CNC1=C=CC(S)N1CCl  0.0
CN=C=C=CC(S)NCCl  4.0 ± 0.7
CN=C=C=CC([S-])[NH2+]CCl  25.9 ± 0.7

Cc1ccc(O/N=C/C(C)C)o1  0.0
CC#CCC(=O)O/N=C/C(C)C  14.4 ± 0.8
CC1=C=CC(=O)ONC1C(C)C  23.5 ± 0.8

CC1(C)CCC=C(CO)C1  0.0
CC1(C)CC=CC(CO)C1  1.9 ± 0.4
CC1(C)CC[C@@H]2OC[C@@H]2C1  12.3 ± 0.4
C=CCC(C)(C)CCC=O  14.6 ± 0.4